Isomers, calculated energies in kcal/mol (gas phase, no zero-point energy; best shapes found; machine-learned potential, ±0.4 kcal/mol)

| isomer | energy |
|---|---|
| CBC(Br)=C=O | 0.0 |
| BrC1=COCB1 | 3.9 |
| B/C(Br)=C1\CO1 | 45.1 |
| BCOC#CBr | 75.7 |
| BC1(Br)[C]OC1 | 86.9 |

| isomer | energy |
|---|---|
| C=C(C)NN=C(C)C | 0.0 |
| C=C(C)/N=N/C(C)C | 3.0 |
| CC(C)=NN1CC1C | 14.4 |
| C=C(C)[N-][NH+]=C(C)C | 16.1 |